Computed activation energies (gas phase, electronic energies; relative to separate molecules; closed-shell steps only; machine-learned potential)

**N#CN1OO1.OC1(Br)N=N1**

| product | barrier (eV) |
|---|---|
| N=C(OC1(Br)N=N1)N1OO1 | 2.13 ± 0.03 |

* * *

**CC(O)C(=O)Br.COC(=O)SN**

| product | barrier (eV) |
|---|---|
| COC(=O)SN[C@](O)(Br)[C@@H](C)O | 1.46 ± 0.04 |
| COC(=O)SN[C@](O)(Br)[C@H](C)O | 1.47 ± 0.04 |
| CO[C@](O)(O[C@@H](C)C(=O)Br)SN | 1.68 ± 0.04 |
| COC(O)(O/C(Br)=C(/C)O)SN | 1.98 ± 0.04 |
| CC(OC(=O)SN)C(=O)Br.CO | 2.13 ± 0.04 |
| COC(=O)OC(C)C(=O)Br.NS | 2.26 ± 0.04 |
| COC(C)C(=O)Br.NSC(=O)O | 3.01 ± 0.04 |
| CO[C@](O)(C[C@H](O)C(=O)Br)SN | 3.58 ± 0.04 |

* * *

**C=C(C(C)(C)C)C(C)(Cl)PC**

| product | barrier (eV) |
|---|---|
| C=C(C(C)=[PH](C)Cl)C(C)(C)C | 1.68 ± 0.03 |
| C#CC(C)(C)C.CPC(C)Cl | 4.56 ± 0.09 |

* * *

**O=C=C(C(=O)F)C1CC1**

| product | barrier (eV) |
|---|---|
| O=C(F)C1=CCCC1=O | 2.18 ± 0.03 |
| C/C=C/C(=C=O)C(=O)F | 2.89 ± 0.09 |
| C=C(C)C(=C=O)C(=O)F | 3.21 ± 0.09 |
| O=C(F)[C@H]1C(=O)[C@@H]2C[C@H]12 | 4.26 ± 0.03 |

* * *

**CC(=O)C1OO1.NC1OC1=C=S**

| product | barrier (eV) |
|---|---|
| CC(=O)C=O.NC1OC1=C=S=O | 0.36 ± 0.04 |

* * *

**C=NC1BC1.CN(CN)CF**

| product | barrier (eV) |
|---|---|
| C=NC(C)[BH-]1C(N)[N+]1(C)CF | 0.94 ± 0.03 |